Calculated reactions, lowest barriers found (gas phase, electronic energies; products apart; closed-shell steps only)

reaction, barrier, reaction energy (kcal/mol)
COC1(C)OC(=S)C(C)(C)O1>>COC1(C)OC(C)(C)C(=O)S1  46 ± 1  -4 ± 1
COC1(C)OC(=S)C(C)(C)O1>>C=C(OC)OC(C)(C)C(O)=S  51 ± 1  +22 ± 1
COC1(C)OC(=S)C(C)(C)O1>>C=C1OC(=S)C(C)(C)O1.CO  69 ± 1  +28 ± 1
COC1(C)OC(=S)C(C)(C)O1>>COC(=S)C(C)(C)OC(C)=O  73 ± 1  -6 ± 1
COC1(C)OC(=S)C(C)(C)O1>>C=C(C)OC(C)(OC)OC=S  96 ± 2  +32 ± 1
COC1(C)OC(=S)C(C)(C)O1>>CC(C)OC1(C)OCC(=S)O1  100 ± 1  +2 ± 1
C=C[C@@]1(C)OC[C@H]2N[C@]21C>>C=CC(=C)[C@]1(C)N[C@@H]1CO  68 ± 1  +10 ± 1
C=C[C@@]1(C)OC[C@H]2N[C@]21C>>C=C[C@@]1(C)OC[C@@H](N)C1=C  71 ± 1  -4 ± 1
C=C[C@@]1(C)OC[C@H]2N[C@]21C>>C[C@@H]1N2[C@@H]3CO[C@@]1(C)[C@@]32C  89 ± 1  +9 ± 1
C=C[C@@]1(C)OC[C@H]2N[C@]21C>>C[C@]12CCN3[C@H](CO1)[C@@]32C  106 ± 1  -10 ± 1
N=c1occn1O>>N=C1N=CC(O)O1  38 ± 2  -42 ± 1
N=c1occn1O>>N=C(O)/N=C\C=O  40 ± 1  -33 ± 1
N=c1occn1O>>N#CN(O)/C=C\O  51 ± 1  +15 ± 1
N=c1occn1O>>N=C1OC[C]N1O  57 ± 1  +22 ± 1
N=c1occn1O>>N=C1OCC=[N+]1[O-]  81 ± 1  0 ± 1
C=Cc1c[nH]n(O)oo1>>C=C/C([O-])=C/N[N+](=O)O  13 ± 1  -45 ± 1
C=Cc1c[nH]n(O)oo1>>C=C/C(=C/NN=O)OO  20 ± 1  -31 ± 1
CO[C@@]1(Br)C[C@H](C)O1>>CBr.CC1CC(=O)O1  53 ± 1  -10 ± 1
CO[C@@]1(Br)C[C@H](C)O1>>C=C(Br)OC.CC=O  61 ± 1  +18 ± 1
CO[C@@]1(Br)C[C@H](C)O1>>CO/C(Br)=C\C(C)O  94 ± 1  +5 ± 1
C=C=C1ONNCC1(C)NF>>C=CC(=O)C(C)(CN=N)NF  16 ± 1  -49 ± 1
C=C=C1ONNCC1(C)NF>>C=C=C1ONNCC1(F)NC  56 ± 1  -37 ± 1
C=C=C1ONNCC1(C)NF>>C=C(F)[C@@]12N[C@]1(C)CNNO2  60 ± 2  -50 ± 1
C=C=NC(=C=O)C=C>>C=C=NC1=CCC1=O  25 ± 1  -4 ± 1
C=C=NC(=C=O)C=C>>C=CC1=C([O-])CC#[N+]1  31 ± 1  +20 ± 2
C=C=NC(=C=O)C=C>>C=CC#COCC#N  43 ± 1  +12 ± 1
C=C=NC(=C=O)C=C>>C#C/N=C(/C=C)C=O  54 ± 1  +7 ± 1
C=C=NC(=C=O)C=C>>C#CN1C(=C=O)C1C  66 ± 1  +42 ± 1
CC(C)=C(C)CCN>>C=C(C)C(C)C.C=N  51 ± 1  +22 ± 1
CC(C)=C(C)CCN>>C=CC(C)=C(C)C.N  69 ± 1  +11 ± 1
CC(C)=C(C)CCN>>CC(C)[C@@]1(C)C[C@@H]1N  72 ± 1  +5 ± 1
CC(C)=C(C)CCN>>CC1CCNC1(C)C  96 ± 1  -13 ± 1